Computed reactions and their energies (gas phase, no zero-point energy; reactants and products apart; closed-shell steps only; from a machine-learned potential)

c1cc([OH:1])[cH:2]o1>>C1=CC(=[O:1])[CH2:2]O1
broken O1–H3; formed C2–H3
reaction energy -5.3 ± 0.2 kcal/mol

Oc1c[o:3][cH:2][cH:1]1>>OC(C=[O:3])=[C:1]=[CH2:2]
broken C1–H4, C2–O3; formed C2–H4
reaction energy 22.0 ± 0.3 kcal/mol


C[S:1][C@@H:2]1C=C[PH:3][C@H](COO)C1>>C[SH:1].OOCC1C[CH:2]=CC=[P:3]1
broken S1–C2, P3–H4; formed S1–H4
reaction energy 17.8 ± 0.8 kcal/mol

OOC[C@@H]1C[C@H:3]([S:2][CH3:1])C=[CH:4]P1>>OOCC1C[CH:3]=C[CH2:4]P1.[CH2:1]=[S:2]
broken C1–H5, S2–C3; formed C4–H5
reaction energy 26.9 ± 0.8 kcal/mol

CS[C@H]1C[C@@H](CO[OH:3])P[CH:2]=[CH:1]1>>CS[C@H]1C[C@H]2CO[O:3][C@@H:1]1[CH2:2]P2
broken O3–H4; formed C1–O3, C2–H4
reaction energy -7.2 ± 0.8 kcal/mol


CN/[CH:1]=C(/C([NH2:3])=[O:4])[OH:2]>>CN[CH2:1]C(C(=[NH:3])[OH:4])=[O:2]
broken O2–H5, N3–H6; formed C1–H6, O4–H5
reaction energy 11.4 ± 0.6 kcal/mol

CN/C=[C:1](\O)C(=O)[NH2:2]>>C/[NH+]=C/[CH:1](O)C([O-])=[NH:2]
broken N2–H3; formed C1–H3
reaction energy 31.3 ± 0.6 kcal/mol

C[NH:1]/C=C(\O)C(N)=[O:2]>>C/[N:1]=C/C(O)=C(\N)[OH:2]
broken N1–H3; formed O2–H3
reaction energy 17.7 ± 0.6 kcal/mol


C1CC1N[CH:2]([CH3:1])[F:3]>>C1CC1N[CH:2]=[CH2:1].[FH:3]
broken C1–H4, C2–F3; formed F3–H4
reaction energy 18.7 ± 0.5 kcal/mol

C[CH:1]([F:2])[NH:3]C1CC1>>C/[CH:1]=[N:3]/C1CC1.[FH:2]
broken C1–F2, N3–H4; formed F2–H4
reaction energy 13.5 ± 0.5 kcal/mol

CC(F)[NH:1][CH:2]1C[CH2:3]1>>CC(F)/[N:1]=[CH:2]/C[CH3:3]
broken N1–H4, C2–C3; formed C3–H4
reaction energy -11.9 ± 0.5 kcal/mol

CC(F)N[CH:1]1[CH2:2][CH2:3]1>>CC(F)N[CH2:1][CH:2]=[CH2:3]
broken C1–C3, C2–H4; formed C1–H4
reaction energy -4.6 ± 0.5 kcal/mol

F[CH:2]([CH3:1])[NH:3]C1CC1>>C1CC1[NH2:3].F[CH:2]=[CH2:1]
broken C1–H4, C2–N3; formed N3–H4
reaction energy 30.4 ± 0.5 kcal/mol


CCP(C)C=[NH:2].S=[C:1]=C1OCP1>>CCP(C)/C=[NH+:2]/[C:1]([S-])=C1\OCP1
formed C1–N2
reaction energy -25.2 ± 2.2 kcal/mol

CC[P:5](C)C=N.S=C=[C:1]1[O:2][CH2:3][PH:4]1>>CC[P:5](C)(C=N)=[PH:4]=[C:1]=C=S.[O:2]=[CH2:3]
broken C1–O2, C3–P4; formed P4–P5
reaction energy -11.9 ± 0.8 kcal/mol


CC(C)C#[C:3][C:2](=O)[BH2:1]>>CC(C)C#[C:3][BH2-:1][C:2]#[O+]
broken C2–C3; formed B1–C3
reaction energy -28.4 ± 0.6 kcal/mol

B[C:1](C#[C:3]C(C)C)=[O:2]>>B[C:1]#C[C:3](C(C)C)=[O:2]
broken C1–O2; formed O2–C3
reaction energy -15.8 ± 0.6 kcal/mol

CC(C)C#CC([BH2:1])=[O:2]>>CC(C)C#CC(=[BH:1])[OH:2]
broken B1–H3; formed O2–H3
reaction energy 27.5 ± 0.6 kcal/mol


CO[C:3]([O:2]C#[CH:1])=[NH:4]>>C(=[CH2:1])=[O:2].CO[C:3]#[N:4]
broken O2–C3, N4–H5; formed C1–H5
reaction energy -9.9 ± 0.5 kcal/mol


C=[C:2]=C(N)N=[CH2:3].O[CH2:1]CC1=CO1>>C=[CH:2]/C(N)=N\[CH2:3][CH:1](O)CC1=CO1
broken C1–H4; formed C1–C3, H4–C2
reaction energy -51.0 ± 0.8 kcal/mol


ClC(C[N:2]=[C:3]1CC1)[SH:1]>>ClC1C[NH:2][C:3]2(CC2)[S:1]1
broken S1–H4; formed S1–C3, N2–H4
reaction energy -23.2 ± 0.6 kcal/mol

Cl[CH:2]([SH:1])[CH2:3]N=[C:4]1CC1>>C1C[CH:4]1N=[CH2:3].Cl[CH:2]=[S:1]
broken S1–H5, C2–C3; formed C4–H5
reaction energy 13.8 ± 0.6 kcal/mol


CN[C@@H](C)[C@:1]1(C)[CH2:2][O:3]1>>CN[C@@H](C)[C@@H:1](C)[CH:2]=[O:3]
broken C1–O3, C2–H4; formed C1–H4
reaction energy -17.8 ± 0.6 kcal/mol

CN[C@@H](C)[C@:1]1([CH3:2])C[O:3]1>>CNC(C)[C:1](C[OH:3])=[CH2:2]
broken C1–O3, C2–H4; formed O3–H4
reaction energy -5.6 ± 0.6 kcal/mol

CN[C@@H:1](C)[C@:2]1(C)C[O:3]1>>CN/[C:1](C)=[C:2](\C)C[OH:3]
broken C1–H4, C2–O3; formed O3–H4
reaction energy -10.4 ± 0.6 kcal/mol

C[C@@]1([C@@H:2]([NH:1]C)[CH3:3])CO1>>CC1(/[CH:2]=[N:1]\C)CO1.[CH4:3]
broken N1–H4, C2–C3; formed C3–H4
reaction energy 19.7 ± 0.6 kcal/mol


F/C=N\C1=C[CH2:1][S:2]1>>F/C=N\C(C=[CH2:1])=[S:2]
broken C1–S2
reaction energy -5.2 ± 0.5 kcal/mol

C1=C(/N=[CH:2]\[F:1])SC1>>C1=C([N+]#[C-:2])SC1.[FH:1]
broken F1–C2, C2–H3; formed F1–H3
reaction energy 20.8 ± 0.5 kcal/mol

F/C=N\[C:1]1=CC[S:2]1>>FC=[N+]=[C:1]=CC[S-:2]
broken C1–S2
reaction energy 62.3 ± 2.1 kcal/mol

F/[CH:1]=N\C1=C[CH2:2]S1>>F[CH2:1]/N=C1\C=[CH:2]S1
broken C2–H3; formed C1–H3
reaction energy 5.1 ± 0.5 kcal/mol


NOC1(S)[CH2:2][O:3]1.O/C=N\[SiH3:1]>>NOC(S)([CH3:2])[O:3][SiH2:1]/N=C\O
broken Si1–H4, C2–O3; formed Si1–O3, H4–C2
reaction energy -81.0 ± 0.7 kcal/mol